Calculated start, saddle point and product (gas phase, no zero-point energy; ±2 kJ/mol)

CCC(O)(S)NC → CCC(=O)NC.S (loss of hydrogen sulfide)

Reactant (Å):
C -2.344 -0.194 -0.841
C -1.388 0.128 0.298
C 0.092 -0.076 -0.023
O 0.378 -1.401 -0.394
S 0.477 1.058 -1.475
N 0.850 0.178 1.157
C 2.294 0.049 1.063
H -3.372 -0.114 -0.494
H -2.198 -1.212 -1.201
H -2.221 0.486 -1.681
H -1.585 -0.520 1.151
H -1.531 1.160 0.625
H 0.112 -1.505 -1.310
H 1.772 0.733 -1.543
H 0.589 1.078 1.532
H 2.716 0.198 2.053
H 2.540 -0.957 0.734
H 2.757 0.769 0.381

Transition state (Å), 84 kJ/mol above it:
C -2.331 -0.231 -0.727
C -1.421 0.118 0.437
C 0.018 -0.271 0.258
O 0.379 -1.266 -0.524
S 0.388 1.100 -2.074
N 0.882 0.124 1.161
C 2.306 -0.152 1.060
H -3.364 -0.042 -0.444
H -2.235 -1.282 -0.990
H -2.093 0.368 -1.601
H -1.751 -0.425 1.331
H -1.463 1.182 0.663
H 0.360 -0.791 -1.438
H 1.720 1.220 -1.964
H 0.581 0.858 1.780
H 2.781 0.146 1.989
H 2.458 -1.211 0.889
H 2.724 0.412 0.227

Product (Å), at -54 kJ/mol:
C -2.365 -0.084 -0.424
C -1.573 -0.259 0.867
C -0.110 -0.500 0.571
O 0.258 -1.399 -0.173
S 0.946 0.561 -2.876
N 0.765 0.334 1.174
C 2.190 0.240 0.938
H -3.426 0.020 -0.210
H -2.221 -0.947 -1.069
H -2.038 0.804 -0.964
H -1.934 -1.135 1.407
H -1.700 0.604 1.521
H 0.838 -0.454 -2.003
H 2.246 0.338 -3.082
H 0.404 1.105 1.705
H 2.716 0.743 1.744
H 2.477 -0.807 0.918
H 2.466 0.695 -0.013

Bond lengths, start to saddle to product (Å; atoms in order): C3–S5 1.88, 2.73, 3.76; O4–H13 0.96, 1.03, 2.14; S5–H13 2.59, 2.00, 1.34